Calculated relative energies of isomers, kJ/mol (gas phase, no zero-point energy; best shapes found; machine-learned potential)

C/C=N/C(Br)C(C)=O  0
C/C=N/C(Br)=C(/C)O  8 ± 2
C/C=N\C(Br)=C(\C)O  35 ± 2
CC(=O)[C@@]1(Br)N[C@@H]1C  40 ± 2
C/C=[NH+]\C(Br)=C(\C)[O-]  82 ± 2

COC1=C=CNN1  0
COC#C[CH-][NH+]=N  100 ± 2
COC#CC1NN1  103 ± 2
CO/C=C1/C2NN12  141 ± 2
C=[O+]/[C-]=C/C1NN1  283 ± 2

C[C@@]12CSC(=N)[C@]1(Cl)S2  0
C=C(C)C1(Cl)SNC1=S  114 ± 3
CC1(C)[S+]2N=C([S-])C21Cl  206 ± 3
C=C(C)[C@@]1(Cl)[S+]=N[C@H]1[S-]  326 ± 9

CC(Cl)CC#N  0
N=C1CC(Cl)C1  98 ± 2
NC1=CC(Cl)C1  106 ± 2

CN(C)C(=O)S  0
CN(C)C(O)=S  3 ± 2
C/N=C(\O)SC  50 ± 2

C/C=C\C(=C/N)NC  0
C/N=C1/C[C@@H](C)[C@@H]1N  8 ± 2
CNC1=C[C@@H](C)[C@@H]1N  21 ± 2